[1,5] shift of a group, calculated barrier (electronic energies, gas phase; closed-shell steps only)

barrier in eV
CN(N)/C(S)=C1\NO1>>CN1[NH2+]NC([O-])=C1S  0.49 ± 0.02
C[C@]1(F)/C(=C(/Cl)C(=S)Cl)[C@@H]1N>>CC1(F)SC(Cl)=C(Cl)/C1=C/N  0.88 ± 0.03
CC1=CC(=C=O)C(C=O)NO1>>CC(=O)/C=C1/C(=O)NC1C=O  1.08 ± 0.09
CC(C)(/C=N/C=N)B(N)CF>>CC(C)=C/N=C\NB(N)CF  1.36 ± 0.03
CC1(C)C=CN=N1>>CC1=NN=CC1C  1.67 ± 0.02
CC(C)/C=C(/F)C#CBr>>C/C=C\C(F)=C=C(C)Br  3.42 ± 0.03